Lowest calculated barriers found (gas phase, electronic energies; reactants and products apart; closed-shell steps only)

Start: CC(C)=C=S.NC1CSNO1

| product | reaction energy (kJ/mol) | barrier (kJ/mol) |
|---|---|---|
| CC(C)([C-]=S)[NH2+]C1CSNO1 | 207 ± 3 | 245 ± 3 |


Start: C1=CCON=C1.CC(Br)/C=C\O

| product | reaction energy (kJ/mol) | barrier (kJ/mol) |
|---|---|---|
| C[C@H](Br)[C@H](C=O)[C@@H]1C=NOCC1 | -113 ± 4 | 118 ± 4 |
| C[C@H](Br)[C@@H]1[C@H](O)[C@H]2C=CN1OC2 | -59 ± 4 | 155 ± 4 |


Start: C=C(CC)/C(=C\O)C(C)C

| product | reaction energy (kJ/mol) | barrier (kJ/mol) |
|---|---|---|
| CC/C(C)=C(/C=O)C(C)C | -27 ± 2 | 103 ± 2 |


Start: C[C@H]1[C@@H](C)C[C@H]1O

| product | reaction energy (kJ/mol) | barrier (kJ/mol) |
|---|---|---|
| C/C=C\O.C=CC | 83 ± 1 | 283 ± 8 |
| C/C=C\C.C=CO | 83 ± 1 | 292 ± 8 |
| C[C@H]1C=C[C@H]1C.O | 78 ± 1 | 310 ± 1 |
| CC(C)C(C)C=O | -54 ± 1 | 318 ± 1 |
| CCC(C)CC=O | -50 ± 1 | 321 ± 1 |


Start: C=CP1C=C(Cl)CCO1

| product | reaction energy (kJ/mol) | barrier (kJ/mol) |
|---|---|---|
| C[C@H]1[C@H]2C(Cl)=CCOP12 | 11 ± 3 | 180 ± 3 |
| C/C=P\C=C(\Cl)CC=O | 85 ± 3 | 199 ± 3 |
| C=C.ClC1=CCOP=C1 | 103 ± 3 | 223 ± 3 |
| Cl[C@@]12CCOP3[C@@H](C1)[C@H]32 | 30 ± 3 | 227 ± 3 |
| C#C.ClC1C=POCC1 | 162 ± 3 | 276 ± 3 |
| C=C/C(Cl)=C\P(O)C=C | 40 ± 3 | 293 ± 3 |
| C=CP1C=C=CCO1.Cl | 225 ± 3 | 299 ± 3 |
| C=CP1C#CCCO1.Cl | 239 ± 3 | 318 ± 3 |


Start: [BH3-]C(C#[O+])CC(C)(C)C

| product | reaction energy (kJ/mol) | barrier (kJ/mol) |
|---|---|---|
| BC(C=O)CC(C)(C)C | -63 ± 3 | 36 ± 3 |
| CC(C)(C)CCC1=[O+][BH2-]1 | -57 ± 3 | 93 ± 3 |
| BC(C)C=O.C=C(C)C | 31 ± 3 | 292 ± 3 |
| [BH3-]C1CC(C)(C)CC1=[OH+] | -34 ± 3 | 313 ± 3 |
| B.CC1(C)CCC(=O)C1 | -15 ± 3 | 341 ± 3 |
| B[C@H]1[C@H](O)[C@@H]1C(C)(C)C | -4 ± 3 | 423 ± 3 |